Addition, calculated barrier and reaction energy (gas phase, no zero-point energy; relative to separate molecules; closed-shell steps only; ±0.8 kcal/mol)

(barrier, reaction energy; kcal/mol)
CCC#CCN.OC1=C2CON2N1 | CC/C=C(\CN)C12CON1NC2=O | 10.9 | -88.8
N#CC1(N)NN1.NSCC1CN1 | NSCC1CN1N[C]C1(N)NN1 | 79.9 | +45.4
N=C1COO1.NO/C(F)=C/O | NOC(F)(CO)NC1=COO1 | 47.1 | -15.1
C=C/C=C(\C)S.N/N=C(\O)S | C=C=C[C@](C)(S)N(N)[C@H](O)S | 66.5 | +15.7
CC1(N)C=C1.O=C=C1CC1P | C[C@]1(N)C[C@H]1C(=O)C1=C[C@@H]1P | 27.3 | -42.8
C=C(F)C(C)=O.CCC(F)CC | CCC(F)(CC)C/C(F)=C(/C)O | 59.4 | -15.6
CNC1(C)CO1.COC1=C(Cl)C1 | COC1([NH+](C)C2(C)CO2)C[C-]1Cl | 23.4 | +16.6
N#C[C@H]1N[C@@H]1S.NC1OC(=O)O1 | N=C(NC1OC(=O)O1)[C@H]1N[C@@H]1S | 58.5 | -14.9
Cn1oc(N)nc1=S.S/C=N/C=C\Cl | Cn1oc(=N)n(C(CCl)/N=C/S)c1=S | 24.6 | -18.8
C=CC(O)(O)F.CCN(S)CF | CCN(CF)SC(C)C(O)(O)F | 51.3 | -28.9